[1,3] hydrogen shift, calculated barrier and reaction energy (gas phase, electronic energies; closed-shell steps only; machine-learned potential, ±0.6 kcal/mol)

barrier, reaction energy in kcal/mol
CC=C=C(O)SC(N)CN>>C/C=C/C(=O)SC(N)CN  38  -35
CC(C)/C=C/[C@H](C=O)[C@@H]1CO1>>CC(C)/C=C/C(=C/O)C1CO1  69  -2
O=CC(F)/C=C/c1ccncc1>>O=C/C(F)=C\Cc1ccncc1  72  0
CS(=O)COCOCC(=O)O>>[CH2-][S+](O)COCOCC(=O)O  54  +30
CSCC(=O)Br>>CS/C=C(/O)Br  74  +19
CC(=O)O/C=C/CC=O>>CC(=O)O/C=C/C=C/O  70  +3